C=CC1CO1 with 8 partners: lowest calculated barriers found (gas phase, electronic energies; relative to separate molecules; closed-shell steps only; machine-learned potential)

| partner | products | barrier (kcal/mol) | reaction energy (kcal/mol) |
|---|---|---|---|
| hydrogen chloride | C=CC(Cl)CO | 23.4 ± 0.4 | -29.6 ± 0.4 |
| phosphaethene | CPC/C=C1\CO1 | 26.0 ± 0.5 | -22.3 ± 0.5 |
| aniline | N[C@]12C=C[C@H](C=C1)[C@@H]([C@@H]1CO1)C2 | 35.6 ± 0.8 | 5.1 ± 0.8 |
| hydrogen cyanide | N=CC/C=C1\CO1 | 42.1 ± 0.5 | -1.6 ± 0.5 |
| methylenetrimethylphosphorane | C=CC1CCP(C)(C)(C)O1 | 42.4 ± 0.8 | -57.5 ± 0.7 |
| hydroxylamine | ONCCC1CO1 | 42.5 ± 0.5 | -21.1 ± 0.5 |
| methyl vinyl ether | COCCC/C=C1/CO1 | 44.3 ± 0.4 | -13.2 ± 0.4 |
| silane | C=CCCO[SiH3] | 47.3 ± 0.4 | -62.4 ± 0.4 |